Loss of ketene, calculated (gas phase, no zero-point energy; closed-shell steps only)

(barrier; kcal/mol)
O=CCS/N=C/CBr | C=C=O.S=NCCBr | 61.1 ± 0.6
C=C(O)C1CCOCO1 | C1COCOC1.C=C=O | 108.3 ± 0.4
C=C(O)OCC1CO1 | C=C=O.OCC1CO1 | 45.6 ± 0.3
C#CO[C@](C)(F)[C@H](C)F | C/C(F)=C(\C)F.C=C=O | 43.6 ± 0.6
C=C(O)CC(C)(C)F | C=C=O.CC(C)(C)F | 93.9 ± 0.6
C=C(O[SiH2]C)OPOC | C=C=O.COPO[SiH2]C | 36.1 ± 0.6
CC(=O)C1(C)SS1 | C=C=O.CC1SS1 | 90.7 ± 0.5
C#CO[C@](C)(F)[C@H](C)F | C=C(F)C(C)F.C=C=O | 39.1 ± 0.6
CC(=O)OCOP(=O)(O)O | C=C=O.O=P(O)(O)OCO | 78.6 ± 0.7